Easiest reactions found, calculated (gas phase, no zero-point energy; reactants and products apart; closed-shell steps only)

N=C=CC(=O)Cl

| product | barrier (eV) | reaction energy (eV) | kind |
|---|---|---|---|
| N=C(Cl)C=C=O | 0.83 ± 0.02 | -0.04 ± 0.02 | [1,3] shift of a group |
| N=C1C=C(Cl)O1 | 1.36 ± 0.02 | 1.11 ± 0.02 | ring closure (ring of 4) |
| N#C/C=C(\O)Cl | 1.46 ± 0.02 | -0.23 ± 0.02 | [1,5] hydrogen shift |
| Cl.N#CC=C=O | 1.61 ± 0.02 | 0.30 ± 0.02 | loss of hydrogen chloride |
| Cl.N=C=C=C=O | 1.87 ± 0.02 | 1.01 ± 0.02 | loss of hydrogen chloride |
| N#CCC(=O)Cl | 2.81 ± 0.02 | -0.72 ± 0.02 |  |

C=C1CC(C)C(CCl)=NO1

| product | barrier (eV) | reaction energy (eV) | kind |
|---|---|---|---|
| C=C1CC(C)/C(=C\Cl)NO1 | 2.85 ± 0.03 | 0.55 ± 0.03 | [1,3] hydrogen shift |
| C[C@]12C[C@@]1(C)C(CCl)=NO2 | 3.33 ± 0.03 | 0.08 ± 0.03 |  |
| C/C=C(\CCl)N=O.C=C=C | 3.41 ± 0.03 | 2.66 ± 0.03 | retro-[4+2] cycloaddition |
| C/C=C(/CCl)N=O.C=C=C | 3.61 ± 0.03 | 2.69 ± 0.03 | retro-[4+2] cycloaddition |
| C=C=CC(C)/C(CCl)=N\O | 3.79 ± 0.03 | 1.09 ± 0.03 |  |
| C=C(C)/C(C)=C(/CCl)N=O | 4.74 ± 0.03 | 1.04 ± 0.03 |  |

NS[C@]1(N=O)CSO[C@H]1Cl

| product | barrier (eV) | reaction energy (eV) | kind |
|---|---|---|---|
| N=S1N(O)C12CSOC2Cl | 1.25 ± 0.03 | 1.04 ± 0.03 |  |
| NS[C@]1(N[O-])C=[S+]O[C@H]1Cl | 2.00 ± 0.03 | 1.22 ± 0.09 | [1,3] hydrogen shift |
| NSC(C=O)(CSCl)N=O | 2.72 ± 0.09 | -0.04 ± 0.03 |  |

C=CC1(C)NCC(=O)S1

| product | barrier (eV) | reaction energy (eV) | kind |
|---|---|---|---|
| C[C@H]1N2CC(=O)S[C@]12C | 3.20 ± 0.03 | 0.27 ± 0.03 |  |
| C=CC(C)(S)NC=C=O | 3.25 ± 0.03 | 1.61 ± 0.03 |  |
| C=C[C@]1(C)S[C@@]2(O)CN12 | 3.96 ± 0.03 | 1.89 ± 0.03 |  |

CCB(CN)C(C)=O

| product | barrier (eV) | reaction energy (eV) | kind |
|---|---|---|---|
| CC[B-](C)(C#[O+])CN | 0.71 ± 0.02 | -0.35 ± 0.02 | [1,2] shift of a group |
| CCC1(C)OB1CN | 2.07 ± 0.03 | -0.44 ± 0.02 |  |
| C=C(O)B(CC)CN | 2.79 ± 0.03 | 0.06 ± 0.02 | [1,3] hydrogen shift |

C=C/C(=C(\C)F)N(CC)C[SiH3]

| product | barrier (eV) | reaction energy (eV) | kind |
|---|---|---|---|
| CCN(C[SiH3])C1=CCC1(C)F | 1.66 ± 0.03 | -0.06 ± 0.03 | ring closure (ring of 4) |
| C/C=C1\N(CC)C[SiH2]C1(C)F | 2.40 ± 0.03 | -0.85 ± 0.03 |  |
| C=C.C=C/C(=N\C[SiH3])C(C)F | 2.58 ± 0.03 | 0.67 ± 0.03 | loss of ethylene |
| C=C/C(=C(\C)F)N(CC)[SiH2]C | 2.96 ± 0.03 | -1.44 ± 0.03 |  |

C/N=C(\C)[C@H]1C(=O)OP2O[C@@H]12

| product | barrier (eV) | reaction energy (eV) | kind |
|---|---|---|---|
| CN/C(C)=C1\C(=O)OP2OC12 | 2.01 ± 0.03 | -0.48 ± 0.03 | [1,3] hydrogen shift |
| C/N=C(\C)C1[CH-][O+]=POC1=O | 2.29 ± 0.10 | 1.41 ± 0.03 | ring opening |
| C/N=C(\C)C(=C=O)COP=O | 2.91 ± 0.03 | 0.03 ± 0.03 |  |
| C/N=C(\C)C1C(=O)OPC1=O | 3.13 ± 0.09 | 0.36 ± 0.03 |  |
| C=N[C@@]1(C)[C@@H]2[C@@H]3OP3O[C@@]21O | 3.26 ± 0.03 | 1.62 ± 0.03 |  |
| CC1=C2[C@@H]3OP3O[C@]2(O)N1C | 3.49 ± 0.03 | 1.77 ± 0.03 |  |

CCC(=S)BS.CSCN=S

| product | barrier (eV) | reaction energy (eV) | kind |
|---|---|---|---|
| CCC(S)(BS)S/N=C/SC | 0.43 ± 0.09 | -1.70 ± 0.09 | addition |